Lowest calculated barriers found (electronic energies, gas phase; relative to separate molecules; products apart, ions in contact; closed-shell steps only)

Start: FC#CC1(CCl)CCO1
→ O=CCC(=C=CF)CCl: ΔE -33.2 ± 0.6 kcal/mol, barrier 52.1 ± 0.7 kcal/mol
→ C=C(C#CF)CCl.C=O: ΔE 10.4 ± 0.6 kcal/mol, barrier 55.2 ± 2.1 kcal/mol  (retro-[2+2] cycloaddition)
→ F[C]C1=C(CCl)CCO1: ΔE -0.2 ± 0.6 kcal/mol, barrier 62.1 ± 0.7 kcal/mol  ([1,2] shift of a group)
→ C=C.O=C(C#CF)CCl: ΔE 8.3 ± 0.6 kcal/mol, barrier 65.6 ± 0.6 kcal/mol  (retro-[2+2] cycloaddition)
→ FC#CC1(Cl)CCCO1: ΔE -18.8 ± 0.6 kcal/mol, barrier 65.8 ± 0.6 kcal/mol

---

Start: S=C1CN2OC2S1
→ C=NC=O.S=C=S: ΔE -38.6 ± 0.5 kcal/mol, barrier 33.9 ± 2.1 kcal/mol
→ O=CN1CC(=S)S1: ΔE -31.6 ± 0.5 kcal/mol, barrier 34.2 ± 2.1 kcal/mol
→ [O-]C1[NH+]=CC(=S)S1: ΔE -22.6 ± 0.5 kcal/mol, barrier 46.5 ± 0.5 kcal/mol
→ S=CN1CC(=S)O1: ΔE 6.0 ± 0.5 kcal/mol, barrier 57.7 ± 0.5 kcal/mol
→ SC1=CN2OC2S1: ΔE 8.7 ± 0.5 kcal/mol, barrier 61.7 ± 0.5 kcal/mol  ([1,3] hydrogen shift)

---

Start: NPC1(O)CNC=NS1
→ NPC(=O)CN/C=[NH+]\[S-]: ΔE 13.0 ± 0.6 kcal/mol, barrier 42.4 ± 0.6 kcal/mol
→ NPC(=O)CN/C=N\S: ΔE 12.3 ± 0.6 kcal/mol, barrier 49.2 ± 0.7 kcal/mol
→ N/P=C(\O)CN/C=N\S: ΔE 16.9 ± 0.6 kcal/mol, barrier 53.5 ± 0.7 kcal/mol
→ N/P=C1/CNC=NS1.O: ΔE 5.4 ± 0.6 kcal/mol, barrier 55.5 ± 0.6 kcal/mol  (loss of water)
→ C=N/C=N\SC(O)PN: ΔE 26.6 ± 0.6 kcal/mol, barrier 104.0 ± 0.7 kcal/mol

---

Start: C=C(C)C1=NNCC1
→ CC1=C2CCNN2C1: ΔE 38.6 ± 0.6 kcal/mol, barrier 58.1 ± 0.6 kcal/mol  (ring closure (ring of 4))
→ C=C(C)[C-]1CCN=[NH+]1: ΔE 22.4 ± 0.6 kcal/mol, barrier 65.2 ± 0.6 kcal/mol  ([1,2] hydrogen shift)
→ C=[NH+][N-]C(=C)C(=C)C: ΔE 41.9 ± 0.6 kcal/mol, barrier 69.2 ± 0.6 kcal/mol  (ring opening)
→ CC(C)=C1CCN=N1: ΔE 2.4 ± 0.6 kcal/mol, barrier 95.6 ± 0.6 kcal/mol  ([1,5] hydrogen shift)
→ C=C(C)C1CCN=N1: ΔE 8.6 ± 0.6 kcal/mol, barrier 114.1 ± 2.1 kcal/mol  ([1,3] hydrogen shift)

---

Start: CONCC(=O)CNO
→ CO.N=CC(=O)CNO: ΔE -18.6 ± 0.6 kcal/mol, barrier 52.8 ± 0.6 kcal/mol  (loss of methanol)
→ CONCC1(O)CNO1: ΔE 12.5 ± 0.6 kcal/mol, barrier 54.2 ± 0.6 kcal/mol
→ C=N.CONCC(=O)O: ΔE -30.7 ± 0.6 kcal/mol, barrier 56.9 ± 0.6 kcal/mol
→ C=O.NCC(=O)CNO: ΔE -22.2 ± 0.6 kcal/mol, barrier 57.4 ± 2.1 kcal/mol  (loss of formaldehyde)
→ CONCC(=O)C=N.O: ΔE -24.9 ± 0.6 kcal/mol, barrier 57.9 ± 0.6 kcal/mol  (loss of water)

---

Start: CCOC(=O)C(C)ON
→ C=C.CC(ON)C(=O)O: ΔE 18.3 ± 0.6 kcal/mol, barrier 53.7 ± 0.7 kcal/mol  (loss of ethylene)
→ CCO[C@@]1(O)NO[C@@H]1C: ΔE 21.0 ± 0.6 kcal/mol, barrier 55.2 ± 0.6 kcal/mol
→ C/C=C(/O)OCC.N=O: ΔE 50.6 ± 0.6 kcal/mol, barrier 56.2 ± 0.7 kcal/mol
→ CCOC(=O)C(C)=O.N: ΔE -33.9 ± 0.6 kcal/mol, barrier 57.1 ± 0.6 kcal/mol  (loss of ammonia)
→ CCO/C(O)=C(/C)ON: ΔE 28.4 ± 0.6 kcal/mol, barrier 78.0 ± 0.6 kcal/mol  ([1,3] hydrogen shift)

---

Start: C=C1C(C)=CC[SiH]1C
→ C=C/C(C)=C1/C[SiH]1C: ΔE 39.2 ± 0.6 kcal/mol, barrier 66.3 ± 0.6 kcal/mol  ([1,5] shift of a group)
→ CC1=C(C)[SiH](C)C=C1: ΔE 1.7 ± 0.6 kcal/mol, barrier 78.1 ± 0.6 kcal/mol  ([1,5] hydrogen shift)
→ CC1=C2C[C@@H]1C[Si@H]2C: ΔE 64.0 ± 0.6 kcal/mol, barrier 85.0 ± 0.6 kcal/mol  (ring closure (ring of 4))
→ CC1=CC[Si](C)=C1C: ΔE 22.6 ± 0.6 kcal/mol, barrier 88.5 ± 2.1 kcal/mol  ([1,3] hydrogen shift)

---

Start: CC(C)=NC=O.NOC1C=CC1
→ CC1(C)N=CO[C@@H]2[C@@H](ON)C[C@@H]21: ΔE -32.9 ± 0.8 kcal/mol, barrier 25.6 ± 0.8 kcal/mol  ([4+2] cycloaddition)
→ CC(C)(N=C=O)[C@@H]1CC[C@@H]1ON: ΔE -44.5 ± 0.8 kcal/mol, barrier 29.6 ± 0.8 kcal/mol  (addition)
→ CC(C)(NC=O)[C@@H]1C=C[C@@H]1ON: ΔE -28.1 ± 0.8 kcal/mol, barrier 34.8 ± 0.8 kcal/mol  (addition)
→ CC1(C)N=CO[C@@H]2[C@@H](ON)C[C@H]21: ΔE -25.4 ± 0.8 kcal/mol, barrier 59.6 ± 0.9 kcal/mol  ([4+2] cycloaddition)

---

Start: CP1CSC1=O
→ CP1CS1.[C-]#[O+]: ΔE 4.1 ± 0.4 kcal/mol, barrier 46.8 ± 0.4 kcal/mol  (loss of carbon monoxide)
→ C=S.CP=C=O: ΔE 42.0 ± 0.4 kcal/mol, barrier 49.2 ± 0.4 kcal/mol  (retro-[2+2] cycloaddition)
→ C=PC.O=C=S: ΔE 9.3 ± 0.4 kcal/mol, barrier 51.5 ± 0.4 kcal/mol  (retro-[2+2] cycloaddition)

---

Start: O[C@@H]1NC[C@@H]2C[C@@]21F
→ NC[C@@H]1C[C@]1(F)C=O: ΔE 5.5 ± 0.6 kcal/mol, barrier 41.2 ± 0.6 kcal/mol
→ O=CNC[C@@H]1C[C@H]1F: ΔE -7.1 ± 0.6 kcal/mol, barrier 78.5 ± 0.6 kcal/mol

---

Start: CCC([SiH3])CCNOC
→ CCC([SiH3])CC=N.CO: ΔE -19.3 ± 0.6 kcal/mol, barrier 58.8 ± 0.6 kcal/mol  (loss of methanol)
→ CC[SiH2]CCCNOC: ΔE -8.6 ± 0.6 kcal/mol, barrier 107.4 ± 2.1 kcal/mol
→ CCC[SiH2]CCNOC: ΔE -10.1 ± 0.6 kcal/mol, barrier 107.8 ± 2.1 kcal/mol

---

Start: NCCNC=S.[C]1C=NC=C=N1
→ C1=CN=CC=[N+]=1.NCC/N=C\[S-]: ΔE -6.3 ± 2.2 kcal/mol, barrier 19.1 ± 2.2 kcal/mol  (hydrogen transfer between molecules)
→ NCCN[C@@H]1SC2=N[C][C@@H]1N=C2: ΔE 8.3 ± 0.8 kcal/mol, barrier 26.8 ± 1.1 kcal/mol  ([4+2] cycloaddition)
→ NCCN[C@@H]1S[C@H]2[C]N=C1C=N2: ΔE 5.0 ± 0.9 kcal/mol, barrier 29.6 ± 0.8 kcal/mol  ([4+2] cycloaddition)
→ NCCN(C=S)C1=N[C]CN=C1: ΔE -22.6 ± 2.2 kcal/mol, barrier 59.9 ± 2.2 kcal/mol  (addition)